Easiest reactions found, calculated (gas phase, no zero-point energy; reactants and products apart; closed-shell steps only; machine-learned potential)

reaction, barrier, reaction energy (eV)
FC1C=CC1=C=S>>F/C=C/C=C=C=S,1.18 ± 0.03,-0.17 ± 0.02
FC1C=CC1=C=S>>FC(=S)C1=CC=C1,3.01 ± 0.03,0.81 ± 0.02
FC1C=CC1=C=S>>FC1=C[C@H]2C(=S)[C@@H]12,3.30 ± 0.03,0.89 ± 0.02
BO.C1CC1C1CO1>>OBCOCC1CC1,1.91 ± 0.02,-1.35 ± 0.02
BO.C1CC1C1CO1>>OBCCCC1CO1,2.16 ± 0.02,-1.69 ± 0.02
BO.C1CC1C1CO1>>BOCC(O)C1CC1,2.23 ± 0.02,-1.16 ± 0.02
COC[C@H]1O[C@@H]1N>>COCC(O)C=N,1.60 ± 0.02,-0.61 ± 0.02
COC[C@H]1O[C@@H]1N>>COCCC(N)=O,3.04 ± 0.09,-1.80 ± 0.02
C=CC(=C)OC.FC1CO1>>CO/C(C)=C/C[C@H]1O[C@@H]1F,2.36 ± 0.03,-1.11 ± 0.03
C=CC(=C)OC.FC1CO1>>CO/C(C)=C/C[C@H]1O[C@H]1F,2.41 ± 0.03,-1.10 ± 0.03
C=CC(=C)OC.FC1CO1>>C/C=C(\C[C@H]1O[C@H]1F)OC,2.59 ± 0.03,-1.08 ± 0.03
C=CC(=C)OC.FC1CO1>>CO/C(C)=C\CC1(F)CO1,3.16 ± 0.03,-1.10 ± 0.03
CS.OCCC1CO1>>CSC(CO)CCO,2.19 ± 0.02,-1.41 ± 0.02
CS.OCCC1CO1>>CSCC(O)CCO,2.43 ± 0.02,-1.46 ± 0.02
CC(=O)C(=N)Cl.CSN=C=N>>CSN(C#N)C(N)(Cl)C(C)=O,0.64 ± 0.03,-0.74 ± 0.03
CC(=O)C(=N)Cl.CSN=C=N>>CSN(C#N)C(C)(O)C(=N)Cl,0.93 ± 0.03,-0.72 ± 0.03
CC(=O)C(=N)Cl.CSN=C=N>>CSN=C=NC(C)(O)C(=N)Cl,1.71 ± 0.03,-0.52 ± 0.03
C/N=C(\C)C(C)C(C)C>>C/C=C(\C)NC.C=CC,2.45 ± 0.03,1.19 ± 0.03
C/N=C(\C)C(C)C(C)C>>C=CC.CC/C(C)=N/C,4.83 ± 0.03,1.03 ± 0.03
F[C@H]1NO[C@@H](Cl)O1>>ClC1OC=NO1.F,1.94 ± 0.02,0.17 ± 0.02
F[C@H]1NO[C@@H](Cl)O1>>NC(=O)F.O=CCl,2.58 ± 0.02,-2.17 ± 0.02